Easiest reactions found, calculated (gas phase, electronic energies; reactants and products apart; from a machine-learned potential)

{
  "reactant": "C/C=C1/C[C@@H]2[C@H]1[C@]2(C)N",
  "reactions_kcal_mol": [
    {
      "product": "CCC1=CC(C(C)=N)C1",
      "barrier": 39.8,
      "reaction_energy": -12.8,
      "error": 0.6
    },
    {
      "product": "C/C=C1/CCC1C(C)=N",
      "barrier": 62.1,
      "reaction_energy": -15.1,
      "error": 0.7
    },
    {
      "product": "C=C(N)C1CC(=CC)C1",
      "barrier": 70.4,
      "reaction_energy": -10.4,
      "error": 0.6
    },
    {
      "product": "C=C1[C@@H]2C/C(=C/C)[C@H]12.N",
      "barrier": 73.7,
      "reaction_energy": 28.0,
      "error": 0.6,
      "type": "loss of ammonia"
    }
  ]
}

{
  "reactant": "C/C(O)=C1\\CCCC1=O",
  "reactions_kcal_mol": [
    {
      "product": "CC(=O)C1=C(O)CCC1",
      "barrier": 5.1,
      "reaction_energy": 1.0,
      "error": 0.4,
      "type": "[1,5] hydrogen shift"
    }
  ]
}

{
  "reactant": "CC#CC(C)Cl.CC1=CC(S)O1",
  "reactions_kcal_mol": [
    {
      "product": "CC=C=C(C)[C@@H]1[C@H](S)O[C@]1(C)Cl",
      "barrier": 31.0,
      "reaction_energy": -31.0,
      "error": 0.9
    }
  ]
}

{
  "reactant": "C=C(CN)C1(C=N)CCC1",
  "reactions_kcal_mol": [
    {
      "product": "C=C1CNC(N)C12CCC2",
      "barrier": 44.4,
      "reaction_energy": -10.4,
      "error": 0.7
    },
    {
      "product": "CC1(CN)N=CC12CCC2",
      "barrier": 84.5,
      "reaction_energy": 4.0,
      "error": 0.7
    },
    {
      "product": "NCC1CN=CC12CCC2",
      "barrier": 87.4,
      "reaction_energy": -13.7,
      "error": 0.7
    },
    {
      "product": "C=C(CN)C(=C=N)CCC",
      "barrier": 120.9,
      "reaction_energy": -2.4,
      "error": 0.8
    }
  ]
}

{
  "reactant": "C[C@@H]1C[C@H]2C[C@]1(Cl)C=N2",
  "reactions_kcal_mol": [
    {
      "product": "C=CC.ClC1=CN=CC1",
      "barrier": 50.0,
      "reaction_energy": 34.8,
      "error": 0.6,
      "type": "retro-[4+2] cycloaddition"
    },
    {
      "product": "C=CC[C@H]1C[C@H](Cl)C=N1",
      "barrier": 94.4,
      "reaction_energy": 11.8,
      "error": 0.8
    },
    {
      "product": "C[C@@H]1C[C@@H]2N[C@H]3[C@@H]2[C@@]13Cl",
      "barrier": 99.6,
      "reaction_energy": 34.1,
      "error": 2.1
    }
  ]
}

{
  "reactant": "CCCP(N)SC(N)=O",
  "reactions_kcal_mol": [
    {
      "product": "CCCP(N)OC(N)=S",
      "barrier": 28.4,
      "reaction_energy": 3.2,
      "error": 0.7,
      "type": "[1,3] shift of a group"
    },
    {
      "product": "CC/C=P\\N.NC(O)=S",
      "barrier": 43.4,
      "reaction_energy": 40.0,
      "error": 0.6
    },
    {
      "product": "CCCP(N)SC(=N)O",
      "barrier": 48.1,
      "reaction_energy": 15.4,
      "error": 0.6,
      "type": "[1,3] hydrogen shift"
    },
    {
      "product": "CCCP(N)S.N=C=O",
      "barrier": 52.0,
      "reaction_energy": 17.8,
      "error": 0.6,
      "type": "loss of isocyanic acid"
    }
  ]
}

{
  "reactant": "CN1COCOC1(C)C",
  "reactions_kcal_mol": [
    {
      "product": "C=O.C=O.CN=C(C)C",
      "barrier": 43.5,
      "reaction_energy": 42.0,
      "error": 0.7
    }
  ]
}

{
  "reactant": "C=CC(N)C(=C)O",
  "reactions_kcal_mol": [
    {
      "product": "C/C=C\\N.C=C=O",
      "barrier": 47.4,
      "reaction_energy": 13.8,
      "error": 0.5,
      "type": "loss of ketene"
    },
    {
      "product": "C=CC(N)C(C)=O",
      "barrier": 61.9,
      "reaction_energy": -9.8,
      "error": 0.5,
      "type": "[1,3] hydrogen shift"
    },
    {
      "product": "C=C(O)C1(N)CC1",
      "barrier": 66.2,
      "reaction_energy": 8.8,
      "error": 0.5
    },
    {
      "product": "NC1=CCCC1O",
      "barrier": 72.2,
      "reaction_energy": -18.2,
      "error": 0.5
    },
    {
      "product": "C#C.C/C(O)=C\\N",
      "barrier": 74.9,
      "reaction_energy": 40.8,
      "error": 0.5,
      "type": "loss of acetylene"
    },
    {
      "product": "NC1CCCC1=O",
      "barrier": 75.1,
      "reaction_energy": -26.6,
      "error": 2.1
    },
    {
      "product": "C=C=O.C=CCN",
      "barrier": 96.4,
      "reaction_energy": 20.3,
      "error": 0.5,
      "type": "loss of ketene"
    },
    {
      "product": "C[C@@H]1C=C(O)[C@H]1N",
      "barrier": 103.9,
      "reaction_energy": 5.5,
      "error": 0.5
    }
  ]
}